Loss of ethylene, calculated reaction energy (electronic energies, gas phase; products apart; closed-shell steps only)

(reaction energy; kJ/mol)
- C=C(Cl)C(O)(/C=C/N)CC → C=C.C=C(Cl)/C(O)=C\CN: +124 ± 3
- CC1(O)CCN1C=O → C=C.CC(=O)/N=C\O: +46 ± 2
- CCN1CCC=C1N → C=C.NC1=NCCC1: +37 ± 2
- CC[C@@H]1N=N[C@@]1(C)N → C=C.CC1(N)C=NN1: +131 ± 2
- CCO[Si@@](C)(CC)[C@H](C)OC → C=C.CC[Si@](C)(O)[C@H](C)OC: +61 ± 3
- CCC[C@@H](F)[C@H](C=N)CC → C=C.CCCC(F)/C=C/N: +118 ± 3
- C=C=CC(N)(CC)N=O → C=C.C=C=C/C(N)=N/O: +8 ± 3
- CCC1C=NC=C1F → C=C.Fc1cc[nH]c1: +45 ± 2
- CCC(=C=S)C(C#N)CC → C=C.CC/C(C=S)=C/C#N: +88 ± 3
- CCO/C(=C\CS)C(C)C → C=C.CC(C)C(=O)CCS: +23 ± 3
- CCC(C(=O)O)C(=O)O → C=C.O=C(O)C=C(O)O: +138 ± 2
- C/C=C/OCSCC → C/C=C/OCS.C=C: +109 ± 2